Calculated relative energies of isomers, kJ/mol (gas phase, electronic energies; best shapes found; from a machine-learned potential, ±2 kJ/mol)

isomer,energy
NC(O)(C=C=S)CS,0
NC(O)(C#CS)CS,59
O[C@@]12CS[C@H](S)[C-]1[NH2+]2,151